Calculated start, saddle point and product (electronic energies, gas phase; ±0.5 kcal/mol)

FC1OCCCS1 → F[C]OCCCS

14
reactant, positions in Å
F 2.1 1.6 1.5
C 1.0 1.1 0.8
O 1.5 0.4 -0.2
C 0.5 -0.0 -1.2
C -0.5 -1.0 -0.5
C -1.2 -0.4 0.7
S 0.0 0.1 2.0
H 0.4 2.0 0.5
H -0.1 0.9 -1.5
H 1.0 -0.5 -2.0
H 0.1 -1.9 -0.2
H -1.2 -1.3 -1.3
H -1.8 0.4 0.4
H -1.8 -1.1 1.2

14
transition state, 56.4 kcal/mol above the reactant
F 2.5 1.5 1.2
C 1.4 1.3 0.5
O 1.6 0.4 -0.4
C 0.4 0.0 -1.2
C -0.4 -1.0 -0.4
C -1.3 -0.3 0.7
S -0.4 0.3 2.1
H 0.4 1.4 1.1
H -0.1 0.9 -1.4
H 0.9 -0.4 -2.1
H 0.2 -1.8 -0.0
H -1.1 -1.4 -1.2
H -1.9 0.5 0.2
H -2.0 -1.1 1.0

14
product, 42.6 kcal/mol relative to the reactant
F 2.9 1.6 0.7
C 1.7 1.5 0.1
O 1.7 0.3 -0.4
C 0.5 0.0 -1.1
C -0.4 -1.0 -0.4
C -1.4 -0.4 0.6
S -0.6 0.1 2.2
H -0.1 1.3 1.8
H -0.1 0.9 -1.4
H 0.8 -0.4 -2.1
H 0.2 -1.7 0.1
H -1.0 -1.5 -1.1
H -1.9 0.5 0.2
H -2.1 -1.1 0.9

Changing bonds at start, saddle and product (Å; atoms numbered as listed): C2–S7 1.82, 2.68, 3.46; C2–H8 1.10, 1.23, 2.46; S7–H8 2.42, 1.70, 1.34


CC(CCl)N(C)O → C=NC(C)CCl.O (loss of water)

17
reactant, positions in Å
C 0.2 -0.7 1.5
C 0.4 -0.4 -0.0
C 1.8 0.3 -0.3
Cl 3.1 -0.9 -0.1
N -0.6 0.6 -0.4
C -2.0 0.1 -0.2
O -0.5 0.6 -1.9
H 1.1 -1.3 1.8
H 0.2 0.2 2.0
H -0.7 -1.3 1.7
H 0.3 -1.3 -0.6
H 1.8 0.6 -1.3
H 1.9 1.1 0.4
H -2.1 -0.9 -0.6
H -2.7 0.8 -0.7
H -2.2 0.1 0.9
H -0.5 1.6 -2.1

17
transition state, 58.2 kcal/mol above the reactant
C 0.3 -0.3 1.8
C 0.4 -0.3 0.2
C 1.7 0.2 -0.3
Cl 3.0 -0.9 0.2
N -0.7 0.6 -0.2
C -2.0 -0.0 -0.3
O -0.5 0.3 -2.2
H 1.1 -0.9 2.2
H 0.4 0.7 2.1
H -0.6 -0.7 2.1
H 0.2 -1.3 -0.1
H 1.6 0.2 -1.4
H 1.9 1.2 0.1
H -1.7 -0.1 -1.5
H -2.8 0.7 -0.1
H -2.1 -1.0 0.1
H -0.6 1.1 -2.6

17
product, -29.3 kcal/mol relative to the reactant
C 0.5 0.0 1.6
C 0.1 -0.7 0.3
C 1.2 -0.7 -0.7
Cl 2.6 -1.7 -0.1
N -1.0 -0.1 -0.3
C -2.1 -0.7 -0.4
O 0.2 2.4 -1.2
H 1.4 -0.4 2.0
H 0.7 1.1 1.3
H -0.3 -0.0 2.3
H -0.2 -1.8 0.6
H 0.9 -1.2 -1.6
H 1.6 0.3 -0.9
H -0.4 1.7 -0.9
H -3.0 -0.2 -0.8
H -2.2 -1.7 0.0
H -0.2 3.2 -1.1

Changing bonds at start, saddle and product (Å; atoms numbered as listed): N5–O7 1.45, 2.00, 2.89; C6–H14 1.10, 1.28, 3.01; O7–H14 2.58, 1.40, 0.97